Loss of methane: 4 computed examples (gas phase, no zero-point energy; products apart; closed-shell steps only)

reaction energy, barrier in kcal/mol
- C=CCOCC(C)(C)N → C.C=CCOCC(C)=N: 16.2 ± 0.6, 87.8 ± 2.1
- C=C(N(C)C)C(C)(C)O → C.C=C(C(C)=O)N(C)C: 6.7 ± 0.6, 88.1 ± 0.7
- C[C]O → C.[C-]#[O+]: -53.4 ± 0.2, 59.6 ± 0.3
- CC(N)(OO)OCl → C.N=C(OO)OCl: 18.2 ± 0.5, 104.6 ± 0.5